[R]COC(=O)OC with phosphaethene (addition): calculated barriers for 5 substituents R (gas phase, no zero-point energy; relative to separate molecules; closed-shell steps only; lowest routes found; machine-learned potential, ±3 kJ/mol)

R = allyl: C=CCCOC(=O)OC.C=P → C=CCCOC(O)(OC)P=C

barrier, kJ/mol
C=P.COC(=O)OC[Si](C)(C)C → C=PC(O)(OC)OC[Si](C)(C)C: 244
C=P.COC(=O)OCF → C=PC(O)(OC)OCF: 245
C=P.COC(=O)OCP(C)C → C=PC(O)(OC)OCP(C)C: 246
C=P.COC(=O)OC → C=PC(O)(OC)OC: 248
C=CCCOC(=O)OC.C=P → C=CCCOC(O)(OC)P=C: 249